Computed reactions and their energies (electronic energies, gas phase; products apart; closed-shell steps only; from a machine-learned potential)

From NCCOCOCCO

| product | reaction energy (kcal/mol) |
|---|---|
| [NH3+]C[CH-]OCOCCO | 58.4 ± 0.6 |
| C=COCOCCO.N | 13.4 ± 0.6 |
| C=CN.OCCOCO | 10.2 ± 0.6 |
| C=CO.NCCOCO | 12.8 ± 0.6 |
| C=O.NCCOCCO | 15.2 ± 0.6 |
| CCO.NCCOC=O | -12.9 ± 0.6 |
| C=O.COCOCCN | 19.2 ± 0.6 |

From O=CC(/C=C\OC(F)(F)F)Cc1ccccc1

| product | reaction energy (kcal/mol) |
|---|---|
| O=C[C@@H]1C=C2C=CC=C[C@H]2[C@@H](OC(F)(F)F)C1 | 7.0 ± 1.2 |

From NCC#CC(O)O

| product | reaction energy (kcal/mol) |
|---|---|
| NCC#CC=O.O | 8.3 ± 0.5 |
| NCC(O)=C=CO | -1.0 ± 0.5 |
| C#CCN.O=CO | -0.9 ± 0.5 |
| NC=C=C=CO.O | 18.5 ± 0.5 |
| C#CC(O)O.C=N | 25.1 ± 0.5 |
| NC=C=C=C(O)O.[H][H] | 37.4 ± 0.5 |